Addition, calculated reaction energy and barrier (gas phase, electronic energies; relative to separate molecules; closed-shell steps only)

reaction energy, barrier in kcal/mol
C=C1CNCO1.FC#CSN1NO1 → F/C=C(/CC1=CNCO1)SN1NO1: -55.1 ± 0.9, 32.1 ± 0.9
N/C(F)=C/C=S.SC1CCCS1 → N[C@](F)(CC=S)S[C@H]1CCCS1: -14.5 ± 0.8, 35.0 ± 0.8
BC1=COC1.C=C(Cl)C(F)=S → FC(=S)C(Cl)CBC1=COC1: -35.5 ± 0.8, 8.8 ± 0.8
C/C(F)=C(/C)S.CC/N=C\CN → CCN(CCN)C(C)(F)C(C)=S: -20.6 ± 0.8, 67.0 ± 0.8
C=CC(=O)O.C[C@H](O)[C@H](S)Cl → C[C@H](S[C@H](Cl)[C@H](C)O)C(=O)O: -22.6 ± 0.8, 44.1 ± 2.1
C#C/C(C)=C/F.CC/C=C\N → C#C[C@H](C)[C@@H](F)[C@@H](N)/C=C/C: -22.6 ± 0.8, 39.7 ± 0.8
CC#CCSC.S=C1CCNC1 → C/C=C(\CSC)SC1=CNCC1: -36.7 ± 0.8, 27.3 ± 0.8
C/C(O)=C\F.CC(=O)C(S)Cl → C=C(O)[C@H](F)[C@](C)(O)[C@@H](S)Cl: -14.6 ± 0.8, 27.9 ± 0.8
C=C=C(S)OC.NNC(O)=C=O → C=C(C(=O)C(O)NN)C(=S)OC: -72.7 ± 0.9, 9.3 ± 0.8
C=COC(=C)C.NC(=O)C(=O)O → C=C(C)OC(C)NC(=O)C(=O)O: -21.4 ± 0.8, 52.6 ± 0.8